Isomers by computed energy, kJ/mol (gas phase, electronic energies; best shapes found; from a machine-learned potential, ±1.8 kJ/mol)

C/C=C/C=C\Br  0
Br/C=C\C1CC1  45
Br/C=C/C1CC1  48
CCC=C=CBr  71
C#CC(Br)CC  73
CCC1C=C1Br  158